Calculated reaction energies (gas phase, no zero-point energy; reactants and products apart; machine-learned potential, ±2 kJ/mol)

{"reactant": "C=CSCC(N)CC", "reactions_kj_mol": [{"product": "C=C(N)CC.CC=S", "reaction_energy": 62}, {"product": "CC[C@H]1CS[C@H](C)N1", "reaction_energy": -74}, {"product": "CC[C@H]1CS[C@@H](C)N1", "reaction_energy": -77}, {"product": "C=CSCC=N.CC", "reaction_energy": 82, "type": "loss of ethane"}]}

---

{"reactant": "C/C(C=S)=N\\S.O=CP12=C3NSC31O2", "reactions_kj_mol": [{"product": "CC(=C=S)N(S)C(O)P12=C3NSC31O2", "reaction_energy": 26, "type": "addition"}, {"product": "C=C(C=S)N(S)C(O)P12=C3NSC31O2", "reaction_energy": 20, "type": "addition"}]}